Substituent effects on [R]CC(=O)SCC#N ([1,3] hydrogen shift), computed (gas phase, no zero-point energy; closed-shell steps only; lowest routes found; from a machine-learned potential, ±0.7 kcal/mol)

R = acetyl: CC(=O)CC(=O)SCC#N → CC(=O)/C=C(\O)SCC#N

| R | barrier relative to R = H (kcal/mol) | reaction energy (kcal/mol) |
|---|---|---|
| allyl | 3.2 | 16.7 |
| acetyl | -8.8 | 3.3 |
| trimethylsilyl | -5.7 | 19.7 |
| 2-hydroxyethyl | 3.7 | 10.8 |
| ethyl | 3.4 | 18.3 |
| H | 0.0 | 20.1 |
(R = H: 72.0 kcal/mol)